Calculated relative energies of isomers, eV (gas phase, no zero-point energy; best shapes found; machine-learned potential, ±0.03 eV)

C/N=C(/C)COP  0.00
C=C(CO)N(C)P  0.19
CN(P)C1(C)CO1  0.60
C[C-](CO)[N+](C)=P  0.70
C[NH+](P)C1(C)[CH-]O1  3.60

---

CCC(C)CSC(=O)[SiH2]C  0.00
CCC(C)(CS)C(=O)[SiH2]C  0.44
CC[C@@]1(C)CS[C@]1(O)[SiH2]C  0.56
CCC(C)(CS)/C(O)=[SiH]/C  1.80

---

NCC1=CC2=C(C=CC2)C1  0.00
C=C1C=CC/C1=C\C=C\N  0.20
CC1=C(C#CCN)CC=C1  0.90
CC1=CC=CC1=C=CCN  0.93
C=C1C=CCC1=C=CCN  1.11

---

CN1C[C@]12CO[C@](C)(Cl)C2  0.00
C=NC[C@@]1(CO)C[C@@]1(C)Cl  0.34
CN1C[C@@]2(CO1)C[C@@]2(C)Cl  1.45